[1,2] hydrogen shift: 12 computed examples (gas phase, no zero-point energy; closed-shell steps only; machine-learned potential)

(barrier, reaction energy; kJ/mol)
NC1=CCSC1=S>>NC1=C([S-])[S+]=CC1  219 ± 2  155 ± 9
CN=C(C=O)C=O>>C=[NH+]/C(C=O)=C/[O-]  226 ± 2  12 ± 2
CC1=C2CSNN2/C1=C(\N)Cl>>CC1=C2CS[N-][NH+]2/C1=C(\N)Cl  251 ± 3  114 ± 3
C=C(CN)C(=C)/N=N\C>>C=[NH+][N-]C(=C)C(=C)CN  256 ± 3  30 ± 3
C=C([SiH3])O/C(=C\N)OC>>C=C([SiH3])OC([C]N)OC  259 ± 3  128 ± 3
CC12CCSC1=CNO2>>CC12CC[S+]=C1C[N-]O2  262 ± 3  167 ± 9
COCC(=N)/C(Cl)=N\O>>COCC(=N)/C(Cl)=[NH+]\[O-]  267 ± 3  47 ± 3
CC[C@@H]1NC=N[C@@H]1C#N>>CCC1NC=[NH+][C-]1C#N  292 ± 3  139 ± 3
CC(C)(C)/N=N/CO>>CC(C)(C)[N-]/[NH+]=C/O  301 ± 2  126 ± 2
FCC1=NCOC1>>FC[C-]1COC=[NH+]1  302 ± 2  166 ± 2
CC1=CC=C(C)SC1>>C[C-]1C=CC(C)C=[S+]1  305 ± 2  127 ± 2
[NH2+]=CN[B-](F)(F)F>>[NH3+][C]N[B-](F)(F)F  379 ± 2  210 ± 2